Calculated relative energies of isomers, kcal/mol (gas phase, electronic energies; best shapes found; from a machine-learned potential, ±0.7 kcal/mol)

isomer,energy
COc1ccc(CC(=N)[O-])cc1,0
C=C([O-])Nc1ccc(OC)cc1,16
COc1c[c-]c(CC(N)=O)cc1,23
COC1=CC2NC(=O)CC2=C[CH-]1,28
COC12C=C[C-](C=C1)CC(=O)N2,62

isomer,energy
C[C@H]1CS[C@H](O)[C@@]1(C)CN,0
C[C@@H]1CO[C@@H](S)[C@@]1(C)CN,10
C=C(C)[C@](C)(CN)[C@@H](O)S,16
CC1(C)NC[C@]1(C)[C@@H](O)S,22

isomer,energy
C/C(=C\NN)C(N)(F)C=P,0
C/C(=C\NN)[C@]1(F)N[C@H]1P,15
C/C(=C\NN)[C-](F)/[NH+]=C\P,34

isomer,energy
CSc1ncc(C)c(O)c1C,0
CSC1=NC=CC(=O)C1(C)C,18
CSC1=NC=C=C(O)C1(C)C,71
CSC(/N=C\C#CO)=C(C)C,82

isomer,energy
CC[C@](N)(F)[C@H](N)Br,0
CCC(F)(Br)C(N)N,9
C[C@H](Br)[C@@H](F)C(N)N,11

isomer,energy
N[C@H]1COC[C@@H](O)N(N)C1=S,0
N/N=C(\[S-])C([NH3+])COCC=O,19
COCC(O)N(N)C(=S)C=N,20
NC1COC[C-](O)N([NH3+])C1=S,71

isomer,energy
OCC1CCCPC1,0
OC1CCCPCC1,4
OC1CCCCPC1,4
C=PCCCCCO,23

isomer,energy
CC(=O)OC(C)(O)C=O,0
C=C1O[C@H](O)[C@@](C)(O)O1,17
CC(=O)O[C@]1(C)O[C@H]1O,20

isomer,energy
CC[C@H]1CC[Si@H](C)C1,0
CC[C@H]1CC[Si@@H](C)C1,0
C=CC(CC)C[SiH2]C,24
CC[C@H]1C[C@@H]1C[SiH2]C,29

isomer,energy
COC(C)C(=C=O)CF,0
C=C=C(F)OC(C)OC,26
COC(C)OC#CCF,33